Loss of acetone, calculated reaction energy (gas phase, no zero-point energy; products apart; closed-shell steps only; from a machine-learned potential, ±0.03 eV)

reaction energy in eV
C=C(C)OC(C)(CN)OC | C=C(CN)OC.CC(C)=O | 0.25
C=C(N)COC(C)C | C=C(C)N.CC(C)=O | -0.03
CP(N)C(C)(C)O | CC(C)=O.CPN | 0.65
C=C(C)OC(C)(CN)OC | CC(C)=O.CO/C(C)=C\N | 0.20